Easiest reactions found, calculated (electronic energies, gas phase; products apart; closed-shell steps only)

CC1O[C@](C)(N)[C@@](C)(N)O1

| product | barrier (kJ/mol) | reaction energy (kJ/mol) | kind |
|---|---|---|---|
| C=CO[C@](C)(N)[C@@](C)(N)O | 278 ± 3 | 70 ± 3 |  |
| C=C1O[C@H](C)O[C@]1(C)N.N | 322 ± 3 | 87 ± 3 | loss of ammonia |

---

COC(C)(Cl)OCCl

| product | barrier (kJ/mol) | reaction energy (kJ/mol) | kind |
|---|---|---|---|
| C=C(OC)OCCl.Cl | 115 ± 2 | 105 ± 2 | loss of hydrogen chloride |
| CC1(Cl)OCCO1.Cl | 277 ± 3 | -17 ± 2 | loss of hydrogen chloride |
| CC(=O)OCCl.CCl | 285 ± 2 | -37 ± 2 | loss of chloromethane |
| COC(CCl)OCCl | 287 ± 3 | 23 ± 2 |  |

---

O=C=NC1=N[C]CN1

| product | barrier (kJ/mol) | reaction energy (kJ/mol) | kind |
|---|---|---|---|
| C=C=NC(=N)N=C=O | 57 ± 2 | -101 ± 2 | ring opening |
| O=C=Nc1ncc[nH]1 | 61 ± 2 | -266 ± 2 | [1,2] hydrogen shift |
| N#CCN[C]N=C=O | 97 ± 3 | -54 ± 3 | ring opening |

---

O=NP1CON1

| product | barrier (kJ/mol) | reaction energy (kJ/mol) | kind |
|---|---|---|---|
| [O-]NP1#[N+]OC1 | 108 ± 9 | 58 ± 9 | [1,3] hydrogen shift |
| C=O.N=PN=O | 144 ± 9 | -94 ± 9 | retro-[2+2] cycloaddition |
| C1=PNO1.N=O | 159 ± 9 | 86 ± 9 |  |